Calculated barriers for different R in [R]C(O)(CCC#N)OC (gas phase, electronic energies; products apart; closed-shell steps only; lowest routes found; ±0.8 kcal/mol)

R = cyanomethyl: COC(O)(CC#N)CCC#N → CCC#N.COC(=O)CC#N

barrier relative to R = H, reaction energy (kcal/mol)
H: 0.0, 1.0
propargyl: -0.4, 1.5
chloromethyl: 0.6, 2.4
phenyl: -6.2, -3.4
cyanomethyl: -1.7, -0.3
(R = H: 84.4 kcal/mol)